Calculated relative energies of isomers, kcal/mol (electronic energies, gas phase; best shapes found; machine-learned potential, ±0.6 kcal/mol)

isomer,energy
C[C@@H]1OC(=O)[C@H]2S[C@@]2(C)O1,0.0
CC(=O)C(=S)C(=O)C(C)O,17.5
C[C@H](O)O[C@]1(C)SC1=C=O,42.3

---

isomer,energy
CC(CBO)C(=O)F,0.0
BOCC(C)C(=O)F,21.5
C=C(C[BH2-][OH2+])C(=O)F,44.3
O=C(F)C1C[BH2-][OH+]C1,45.5

---

isomer,energy
C=C([O-])C(=[NH2+])C(C)OC,0.0
C=C1O[C@@]1(N)[C@@H](C)OC,5.8
CO[C@H](C)[C@@]1(N)CC1=O,7.5
CO[C@H](C)[C@@]1([NH3+])C=C1[O-],37.5

---

isomer,energy
FC(F)(F)Oc1cccs1,0.0
C=C=CC(=S)OC(F)(F)F,37.8
FC(F)(F)OC=C=CC=S,46.5
FC(F)(F)OC1=CC[C]S1,57.8
FC(F)(F)OC1=[SH]#CC=C1,85.4

---

isomer,energy
C[C@H]1CNCC[C@@]1(C)Cl,0.0
C=NCCC(C)(Cl)CC,18.6
CCCNC/C=C(\C)Cl,25.0

---

isomer,energy
CC(C)=CC1=C(C)SC1,0.0
C=C/C(=C\C(=C)C)CS,8.2
C=C1C(CS)=CC1(C)C,14.7
C=C=C(C=C(C)C)CS,19.9
C=C=C1CSC1C(C)C,20.3